Computed activation energies (gas phase, no zero-point energy; relative to separate molecules; closed-shell steps only; machine-learned potential)

Reactions of CC(=O)NCOC(C)=O
1. C=NC(C)=O.CC(=O)O; barrier 35 ± 1 kcal/mol
2. CC(=O)OC/N=C(\C)O; barrier 46 ± 1 kcal/mol
3. C=N.CC(=O)OC(C)=O; barrier 47 ± 1 kcal/mol
4. C=O.CC(=O)NC(C)=O; barrier 70 ± 1 kcal/mol
5. C=C(O)NCOC(C)=O; barrier 71 ± 1 kcal/mol
6. C=C(O)OCNC(C)=O; barrier 77 ± 1 kcal/mol
7. C=C=O.CC(=O)NCO; barrier 79 ± 1 kcal/mol
8. C.CC(=O)OCN=C=O; barrier 89 ± 1 kcal/mol

* * *

Reactions of CC=C=C=C(C)C
1. C=CC#CC(C)C; barrier 65 ± 1 kcal/mol

* * *

Reactions of OC1C=CSCN1
1. C=N.O/C=C/C=S; barrier 38 ± 1 kcal/mol
2. C=NC(O)/C=C\S; barrier 48 ± 1 kcal/mol
3. C1=CSCN=C1.O; barrier 50 ± 1 kcal/mol
4. C=NC(O)CC=S; barrier 57 ± 1 kcal/mol
5. C=CSCNC=O; barrier 71 ± 1 kcal/mol

* * *

Reactions of C=C(C=S)[SiH2]N(C)N
1. CN1[NH2+]C/C(=C\[S-])[SiH2]1; barrier 29 ± 1 kcal/mol
2. C/C(=C\[S-])[SiH2][N+](C)=N; barrier 44 ± 1 kcal/mol
3. CN(N)[SiH]1C/C1=C/S; barrier 49 ± 2 kcal/mol
4. C=C1CSNN(C)[SiH2]1; barrier 55 ± 1 kcal/mol

* * *

Reactions of CCC=C=NC(C)(O)C=O
1. C=C(O)C=O.CCCC#N; barrier 28 ± 1 kcal/mol
2. C=C(C=O)N=C=CCC.O; barrier 76 ± 1 kcal/mol

* * *

Reactions of C/C(=C(/N)P1O[C@@H]1F)[C@@H](C)P
1. C[C@H](/C(N)=P\C(=O)F)[C@@H](C)P; barrier 56 ± 1 kcal/mol
2. C=C(/C(N)=P/OCF)C(C)P; barrier 69 ± 1 kcal/mol

* * *

Reactions of C/C=C(\C)SN.CNC#CF
1. CC1C(F)=[C-][NH+](C)C1(C)SN; barrier 19 ± 1 kcal/mol

* * *

Reactions of C[C@H](O)P[C@@H](C)S
1. CC(P)S.CC=O; barrier 55 ± 1 kcal/mol
2. C/C=P/C(C)O.S; barrier 62 ± 1 kcal/mol
3. CC=[PH](O)C(C)S; barrier 65 ± 1 kcal/mol
4. C=CPC(C)S.O; barrier 72 ± 1 kcal/mol
5. C=CPC(C)O.S; barrier 73 ± 2 kcal/mol

* * *

Reactions of CN1ONC1=S
1. C/N=C(\[S-])[NH+]=O; barrier 24 ± 2 kcal/mol
2. CN1ON=C1S; barrier 51 ± 1 kcal/mol

* * *

Reactions of BrCC1CP1.NC1=CSCO1
1. N[C@@]1([C@@]2(CBr)CP2)CSCO1; barrier 51 ± 1 kcal/mol
2. N[C@@]1([C@H]2P[C@@H]2CBr)CSCO1; barrier 57 ± 1 kcal/mol
3. N[C@@H]1OCS[C@H]1P1C[C@H]1CBr; barrier 80 ± 1 kcal/mol

* * *

Reactions of CN[C@@H]1CO[C@](C)(F)[C@@H]1C
1. C[NH2+][C@@H]1[CH-]O[C@](C)(F)[C@@H]1C; barrier 68 ± 1 kcal/mol
2. CN[C@@H]1CO[C@H](C)[C@]1(C)F; barrier 74 ± 1 kcal/mol
3. C=C(F)[C@H](C)[C@@H](CO)NC; barrier 76 ± 1 kcal/mol
4. C=C(NC)[C@@H](C)[C@](C)(O)F; barrier 89 ± 1 kcal/mol
5. C[NH2+][C@@H]1CO[C@](C)(F)[C-]1C; barrier 91 ± 1 kcal/mol
6. C/N=C/[C@@H](C)[C@@](C)(F)OC; barrier 103 ± 1 kcal/mol

* * *

Reactions of C=C(O)C(=O)C(C)O
1. C=C(O)[C@@]1(O)O[C@@H]1C; barrier 59 ± 1 kcal/mol
2. CC(O)=C=O.CC=O; barrier 63 ± 1 kcal/mol
3. CC1[OH+]CC(O)=C1[O-]; barrier 66 ± 1 kcal/mol
4. C[C@@H]1O[C@](C)(O)C1=O; barrier 66 ± 1 kcal/mol
5. C=CC(=O)C(=C)O.O; barrier 76 ± 1 kcal/mol
6. C=C=O.CC(O)C=O; barrier 106 ± 1 kcal/mol